Computed reactions, easiest found (gas phase, electronic energies; reactants and products apart; machine-learned potential)

Reactions of CC1=NC2CNC(Cl)=C2N1S

| product | barrier (kJ/mol) | reaction energy (kJ/mol) |
|---|---|---|
| CC1=N[C@@H]2CN[C@@H](Cl)C2=[N+]1[S-] | 124 ± 3 | -11 ± 3 |
| CC1=NC2CN=C=C2N1S.Cl | 296 ± 9 | 280 ± 9 |
| CC1=N[C@@H]2CN3[C@H](Cl)[C@@]23N1S | 326 ± 9 | 127 ± 3 |

Reactions of C=CC(F)C=O.F/C=C1/OC1F

| product | barrier (kJ/mol) | reaction energy (kJ/mol) |
|---|---|---|
| O=C/C(F)=C/C[C@@H](F)[C@H]1O[C@@H]1F | 141 ± 4 | -192 ± 4 |
| C=C/C(F)=C\O[C@@]1(CF)O[C@@H]1F | 151 ± 4 | -127 ± 4 |
| C=C/C(F)=C/O[C@@]1(CF)O[C@H]1F | 189 ± 4 | -123 ± 4 |
| C=CC(F)CO/C(F)=C\C(=O)F | 259 ± 4 | -283 ± 4 |